Addition: 6 computed examples (electronic energies, gas phase; relative to separate molecules; closed-shell steps only; ±3 kJ/mol)

(reaction energy, barrier; kJ/mol)
C#N.O=C=NCCCO | N=CC(=O)/N=C\CCO | 12 | 186
NCN=C=O.c1ccoc1 | O=C=NCNC1C=COC1 | 11 | 292
C=CCCN=C=O.[N-]=[N+]=N | [N-]=[N+]=NCCCCN=C=O | -76 | 118
C=CO.CS(=O)CN=C=O | CC(O)C(=O)/N=C\S(C)=O | -48 | 188
C=CC(=C)OC.O=C=NCCO | C=C(CCC(CO)N=C=O)OC | -90 | 354
CC(=O)NCN=C=O.[SiH4] | CC(NCN=C=O)O[SiH3] | -85 | 158